Isomers by computed energy, kcal/mol (electronic energies, gas phase; best shapes found; from a machine-learned potential, ±0.6 kcal/mol)

| isomer | energy |
|---|---|
| C=CC(=S)C=O | 0.0 |
| O=C1CC=C1S | 0.4 |
| C=CC1SC1=O | 1.2 |
| C=CC(S)=C=O | 1.3 |
| C/C=C1\SC1=O | 3.7 |

| isomer | energy |
|---|---|
| COC(C)(Cl)/C(Br)=N/S | 0.0 |
| C/N=C(\Br)C(S)(Cl)OC | 3.8 |
| COC(Cl)/C(Br)=[N+](\C)[S-] | 20.5 |
| CO/C(Cl)=C(/Br)N(C)S | 20.9 |
| CO/C(Cl)=C(/Br)[NH+](C)[S-] | 35.2 |

| isomer | energy |
|---|---|
| CCOB(F)OC | 0.0 |
| COBOC(C)F | 41.7 |
| C[O+]1CCO[BH-]1F | 49.3 |
| COBOCCF | 52.6 |

| isomer | energy |
|---|---|
| CC1=CCC(Cl)=C1C=O | 0.0 |
| CC1=C(C=O)C(Cl)C=C1 | 2.2 |
| CC1=CCC(Cl)C1=C=O | 4.3 |
| C=C=CCC(Cl)C#CO | 70.4 |

| isomer | energy |
|---|---|
| N[C@@]1(Br)COC[C@H]1Cl | 0.0 |
| NC1(C(Cl)Br)COC1 | 22.5 |
| OC[C@@]1([C@@H](Cl)Br)CN1 | 23.8 |
| [NH3+]C1([C-](Cl)Br)COC1 | 80.1 |

| isomer | energy |
|---|---|
| C[C@@H]1[C@@H]2[C@@H](S)OC(=O)P21 | 0.0 |
| C[C@@H]1[C@H](C=S)P1C(=O)O | 4.8 |
| C[C@@H]1[C@H](C(=O)S)P1C=O | 12.4 |
| CC(/C=C/S)P1OC1=O | 16.5 |
| C=C[C@H]1P=C(O)O[C@@H]1S | 19.9 |

| isomer | energy |
|---|---|
| C=C(C)C[Si](Cl)=C=S | 0.0 |
| C[C@]12C[Si@@]1(C(=S)Cl)C2 | 12.4 |
| C=C(C)[Si](=C)C(=S)Cl | 26.3 |

| isomer | energy |
|---|---|
| C/N=C1/C=N\CN(C)PCC1 | 0.0 |
| C=N/C=C(/CCPNC)N=C | 11.1 |
| C=NC/C(CC/P=N\C)=N\C | 14.8 |
| C=NC/C(CCPN=C)=N\C | 15.3 |
| C=N/C=C1/CCPN(C)N1C | 20.0 |
| C=N/C=C1/CC[P-]N(C)[NH+]1C | 64.1 |

| isomer | energy |
|---|---|
| CC1[C@@H](C)O[SiH2]O[C@@H]1C | 0.0 |
| C/C=C(/C)C(C)O[SiH2]O | 7.3 |
| C=C[C@@H](C)[C@@H](C)O[SiH2]O | 8.5 |
| C=CO[SiH2]OC(C)CC | 18.1 |

| isomer | energy |
|---|---|
| CC1=C(S)P(Cl)C(Br)C1 | 0.0 |
| C[C@@H]1C[C@H](Br)P(Cl)C1=S | 5.5 |
| CC(/C=C/Br)/C(S)=P/Cl | 24.1 |
| C=CCC(Br)P(Cl)C=S | 29.5 |